Calculated start, saddle point and product (gas phase, no zero-point energy; from a machine-learned potential, ±2 kJ/mol)

C=C=C(S)C(=C)CN → C=C1CC(CN)=C1S (ring closure (ring of 4))

Reactant (Å):
C 2.22 -0.56 2.46
C 1.61 -0.23 1.36
C 1.00 0.06 0.23
S 2.00 0.57 -1.15
C -0.46 -0.11 0.07
C -1.29 0.01 1.12
C -1.02 -0.38 -1.30
N -1.13 0.89 -2.04
H 2.63 -1.55 2.60
H 2.34 0.14 3.28
H 1.01 1.21 -1.78
H -0.92 0.26 2.10
H -2.35 -0.16 1.00
H -1.97 -0.90 -1.19
H -0.34 -1.02 -1.86
H -1.80 1.49 -1.57
H -1.48 0.72 -2.98

Transition state (Å), 132 kJ/mol above it:
C 1.89 -0.75 2.42
C 1.20 -0.15 1.47
C 1.01 0.12 0.12
S 2.22 0.56 -1.06
C -0.36 -0.02 -0.03
C -0.90 0.13 1.27
C -1.09 -0.36 -1.30
N -1.16 0.85 -2.13
H 2.71 -1.42 2.18
H 1.64 -0.61 3.47
H 1.34 1.15 -1.89
H -0.71 1.03 1.82
H -1.79 -0.42 1.58
H -2.07 -0.78 -1.05
H -0.53 -1.10 -1.86
H -1.72 1.56 -1.67
H -1.61 0.65 -3.01

Product (Å), at -41 kJ/mol:
C 1.73 -0.33 2.49
C 0.85 -0.25 1.50
C 0.90 0.07 0.07
S 2.27 0.49 -0.92
C -0.43 -0.11 -0.10
C -0.66 -0.48 1.36
C -1.36 -0.03 -1.25
N -0.78 0.77 -2.33
H 2.78 -0.12 2.32
H 1.42 -0.61 3.49
H 1.56 0.56 -2.05
H -1.28 0.21 1.93
H -0.98 -1.51 1.54
H -2.33 0.34 -0.90
H -1.54 -1.04 -1.64
H -0.71 1.74 -2.04
H -1.38 0.75 -3.14

Changing bonds at start, saddle and product (Å; atoms numbered as listed): C2–C6 2.92, 2.13, 1.53


CC#CC(C)(Cl)CF → CC(Cl)=C=C(C)CF ([1,3] shift of a group)

Reactant (Å):
C -0.58 -0.10 3.04
C -0.45 -0.11 1.59
C -0.35 -0.14 0.39
C -0.20 -0.14 -1.06
C 0.90 -1.09 -1.52
Cl -1.75 -0.68 -1.81
C 0.07 1.29 -1.51
F 0.29 1.34 -2.87
H -0.88 -1.08 3.40
H -1.34 0.62 3.35
H 0.36 0.17 3.52
H 1.85 -0.77 -1.08
H 0.98 -1.07 -2.60
H 0.68 -2.10 -1.19
H -0.78 1.93 -1.27
H 0.97 1.65 -1.01

Transition state (Å), 213 kJ/mol above it:
C -1.28 -0.35 2.57
C -0.43 -0.13 1.42
C 0.54 0.12 0.68
C 0.60 0.12 -0.70
C 1.16 -1.03 -1.45
Cl -1.90 -0.58 -0.55
C 0.42 1.43 -1.38
F 0.35 1.28 -2.75
H -1.64 -1.38 2.59
H -2.13 0.33 2.56
H -0.68 -0.17 3.47
H 2.23 -0.85 -1.58
H 0.70 -1.09 -2.44
H 1.01 -1.95 -0.90
H -0.49 1.91 -1.02
H 1.29 2.06 -1.15

Product (Å), at 2 kJ/mol:
C -1.34 -0.35 2.36
C -1.44 -0.45 0.87
C -0.50 -0.19 0.01
C 0.48 0.09 -0.82
C 1.47 -0.93 -1.31
Cl -3.01 -0.97 0.28
C 0.67 1.49 -1.30
F 0.74 1.51 -2.69
H -1.55 -1.31 2.81
H -2.07 0.37 2.74
H -0.34 -0.02 2.64
H 2.48 -0.62 -1.05
H 1.42 -1.01 -2.39
H 1.28 -1.91 -0.87
H -0.15 2.14 -0.99
H 1.62 1.90 -0.93

Bond lengths, start to saddle to product (Å; atoms in order): C4–Cl6 1.81, 2.60, 3.81; C2–Cl6 3.69, 2.50, 1.75